Calculated reactions, lowest barriers found (gas phase, electronic energies; machine-learned potential, ±0.018 eV)

reaction, barrier, reaction energy (eV)
C=C1CC2CC(=O)C(O)=C12>>CC1=C2C(=O)C(=O)CC2C1  1.49  0.11
C=C1CC2CC(=O)C(O)=C12>>C=C1C[C@H]2CC(=O)C(=O)[C@@H]12  3.08  -0.21
C=C1CC2CC(=O)C(O)=C12>>C=C1CC2=C1C(O)=C(O)C2  4.47  1.06